Easiest computed reactions found for CSc1ccccn1, by partner (gas phase, no zero-point energy; relative to separate molecules; ±0.8 kcal/mol)

- methylenetrimethylphosphorane → CSC12C=CC=CN1P(C)(C)(C)C2 (barrier 22 kcal/mol, reaction energy 1 kcal/mol)
- vinyl alcohol → CSC1=CC=CC(CC=O)N1 (barrier 23 kcal/mol, reaction energy 0 kcal/mol)
- 1,3-butadiene → C=C[C@@H]1C[C@H]2C=C[C@@H]1N=C2SC (barrier 28 kcal/mol, reaction energy -6 kcal/mol)
- isoprene → C=C[C@@]1(C)C[C@H]2C=C[C@@H]1N=C2SC (barrier 29 kcal/mol, reaction energy -4 kcal/mol)
- methylborane → CB[C@@H]1C=C[C@@H](SC)N=C1 (barrier 30 kcal/mol, reaction energy 2 kcal/mol)
- hydrogen cyanide → CSC1=N[C@@H]2C=C[C@H]1C=N2 (barrier 37 kcal/mol, reaction energy 12 kcal/mol)
- hydrogen bromide → CSC1(Br)CC=CC=N1 (barrier 37 kcal/mol, reaction energy 15 kcal/mol)
- methanethiol → CSC1=NC(SC)C=CC1 (barrier 39 kcal/mol, reaction energy 5 kcal/mol)
- phosphine → CSC1=CC=CC(P)N1 (barrier 42 kcal/mol, reaction energy 11 kcal/mol)